Hydrogen transfer between molecules, calculated reaction energy and barrier (gas phase, electronic energies; relative to separate molecules; products in contact; closed-shell steps only; from a machine-learned potential)

reaction energy, barrier in kcal/mol
N=C(N)CF.NC(=S)C(=O)S>>NC(=S)C(=O)[S-].NC(=[NH2+])CF  -2.2 ± 0.8  -0.6 ± 0.8
FCNN=S.N#C/N=C\Cl>>FCN=[N+]=S.N#C[N-]CCl  36.3 ± 2.1  46.8 ± 2.1
C=C(F)NN.N=C=NCN>>C=C(F)N=[NH2+].N=C[N-]CN  47.7 ± 2.1  60.0 ± 0.8
C=C1CCNN1.CP/C=C(/C)O>>CC1=[NH+]NCC1.CP/C=C(/C)[O-]  10.7 ± 0.9  22.6 ± 0.8